Isomers, calculated energies in eV (gas phase, no zero-point energy; best shapes found; machine-learned potential)

C=N/N=C(/N)C=O  0.00
NC1N=NCC1=O  0.00
C=NNC(=N)C=O  0.08 ± 0.02
N[C@@]12N=NC[C@@H]1O2  0.69 ± 0.02
C/N=N\C(N)=C=O  1.24 ± 0.02
C#[N+]N/C(N)=C/[O-]  2.19 ± 0.02

C=NN(N)C(C)=O  0.00
C=C(N=N)OCN  0.75 ± 0.02
C=NN(N)C(=C)O  0.97 ± 0.02
C=C1OCNN1N  1.03 ± 0.02
C=C1OC[N-]N1[NH3+]  3.26 ± 0.02

C=C1CCC1C=O  0.00
O/C=C\C1=CCC1  0.23 ± 0.01
O[C@@H]1C=C2CC[C@@H]21  1.83 ± 0.01

CONC1(C)CCOC1=N  0.00
CC1(NCO)C=NOCC1  0.07 ± 0.03
COC1(C)C=NOCCN1  0.79 ± 0.03
CONC1(C)C=NOCC1  1.69 ± 0.03

C#C/C(C=C)=C(/C)[SiH3]  0.00
C#C/C(=C/C)C(=C)[SiH3]  0.08 ± 0.02
C#CC1=C([SiH3])CC1C  0.21 ± 0.02
C=C1[SiH2]C=C=C1CC  0.53 ± 0.02

FC1=C(Cl)C=CC1  0.00
FC1(Cl)C=CC=C1  0.09 ± 0.02
FC1C=CC(Cl)=C1  0.10 ± 0.02
FC1=CC=CC1Cl  0.11 ± 0.02
FC1C=CC=C1Cl  0.14 ± 0.02

CCC1CN(C)C(=O)N1C  0.00
CNCC1CCC(=O)N1C  0.42 ± 0.03
CCC(/C=N/C)N(C)C=O  1.14 ± 0.03
C=NC(CC)CN(C)C=O  1.23 ± 0.03

COC(=O)C1CS1  0.00
COC1CSC1=O  0.43 ± 0.02
COC1=C(O)SC1  1.43 ± 0.02
COC(=C=O)CS  1.64 ± 0.02

C/C=C/C1=NC(C)(CN)SC1  0.00
C/C=C/C(C=S)/N=C(\C)CN  1.33 ± 0.03
C/C=C/C=C/SNCC(C)=N  1.35 ± 0.03
C/C=C/C(C[S-])=[N+]=C(C)CN  2.73 ± 0.09

C=CC(=O)B(C)BO  0.00
C[BH-](B/C=C/O)C#[O+]  0.85 ± 0.02
CB1BCC(O)C1=O  1.51 ± 0.02
CB1BC[C@@H]2O[C@@]12O  1.91 ± 0.02